Easiest reactions found, calculated (gas phase, electronic energies; reactants and products apart; closed-shell steps only; machine-learned potential)

C/N=C(\N)C=O.CP(Cl)CN

| product | barrier (kJ/mol) | reaction energy (kJ/mol) |
|---|---|---|
| C/N=C(\N)C(O)NCP(C)Cl | 105 ± 3 | -64 ± 3 |

N#CCN1CNCC1=S

| product | barrier (kJ/mol) | reaction energy (kJ/mol) |
|---|---|---|
| N#CCN1CNC=C1S | 286 ± 3 | 83 ± 3 |
| S=C1CNCN1C1C=N1 | 333 ± 3 | 155 ± 3 |
| N#CC/N=C/NCC=S | 359 ± 3 | 74 ± 3 |
| N#CCN1CN2CC12S | 380 ± 3 | 214 ± 3 |
| C=NCN(C=S)CC#N | 459 ± 3 | 81 ± 3 |

CC/C(Br)=C(\SN)C(C)CO

| product | barrier (kJ/mol) | reaction energy (kJ/mol) |
|---|---|---|
| C/C=C(/Br)C(=S)C(C)CO.N | 203 ± 3 | 46 ± 3 |
| C/C=C(/SN)C(Br)CC.C=O | 208 ± 3 | 93 ± 3 |
| C/C=C(\SN)C(Br)CC.C=O | 215 ± 3 | 86 ± 3 |
| C/C=C(\Br)C(=S)C(C)CO.N | 226 ± 3 | 39 ± 3 |
| CC[C@](N)(Br)C(=S)[C@H](C)CO | 253 ± 9 | -49 ± 3 |
| C=C(C)/C(SN)=C(\Br)CC.O | 298 ± 3 | 52 ± 3 |
| C=O.CC/C(Br)=C(/CC)SN | 398 ± 3 | 86 ± 3 |